Calculated reactions (gas phase, electronic energies; closed-shell steps only; from a machine-learned potential)

reactant: CO[C@@]1(F)C[C@@H]1C
product: C=C(OC)C(C)F
barrier: 64.4 ± 2.1 kcal/mol

reactant: CO[C@@]1(F)C[C@@H]1C
product: COC1=CC1C.F
barrier: 66.3 ± 0.5 kcal/mol

reactant: CO[C@@]1(F)C[C@@H]1C
product: C/C=C(\CF)OC
barrier: 66.8 ± 2.1 kcal/mol

reactant: CO[C@@]1(F)C[C@@H]1C
product: C=CC(C)(F)OC
barrier: 72.1 ± 2.1 kcal/mol

reactant: CO[C@@]1(F)C[C@@H]1C
product: CC1C=C1F.CO
barrier: 87.9 ± 0.5 kcal/mol

* * *

reactant: BCC(/C=C(/N)CC)NO
product: CC/C(N)=C\C1C[BH2-][NH+]1O
barrier: 9.7 ± 0.7 kcal/mol

reactant: BCC(/C=C(/N)CC)NO
product: BCC(CC(=N)CC)NO
barrier: 61.5 ± 0.7 kcal/mol

reactant: BCC(/C=C(/N)CC)NO
product: C/C=C(\[NH3+])[C@@H]1[BH2-]C[C@H]1NO
barrier: 78.8 ± 0.7 kcal/mol